Calculated reactions, lowest barriers found (electronic energies, gas phase; products apart; closed-shell steps only; machine-learned potential)

reaction, barrier, reaction energy (kcal/mol)
N[C@@]1([C@@H](F)NO)CO1 >> N=C(CO)C(F)NO  39.0 ± 0.6  -10.9 ± 0.6
N[C@@]1([C@@H](F)NO)CO1 >> F.NC1(/C=N/O)CO1  52.7 ± 0.6  +5.4 ± 0.6
N[C@@]1([C@@H](F)NO)CO1 >> N=C(F)C1(N)CO1.O  66.8 ± 0.6  -27.2 ± 0.6
N[C@@]1([C@@H](F)NO)CO1 >> NC(O)(/C=N/O)CF  78.2 ± 0.6  -19.1 ± 0.6
N[C@@]1([C@@H](F)NO)CO1 >> N[C@@]1(N[C@H](O)F)CO1  86.2 ± 0.6  -39.2 ± 0.6
SCC1CC=NC=N1 >> C1=N[C@@H]2C[C@@H](CS2)N1  34.7 ± 0.6  -16.4 ± 0.6
SCC1CC=NC=N1 >> C1=N[C@@H]2N[C@H](C1)CS2  34.7 ± 2.1  -7.5 ± 0.6
SCC1CC=NC=N1 >> C=C/N=C\N=C\CS  39.0 ± 0.6  +19.0 ± 0.6
SCC1CC=NC=N1 >> SCC1=NC=NCC1  41.8 ± 0.6  -2.8 ± 0.6
SCC1CC=NC=N1 >> SCC1C=CN=CN1  48.5 ± 0.6  -3.5 ± 0.6
SCC1CC=NC=N1 >> C1=NCN=CC1.C=S  50.5 ± 0.6  +31.6 ± 0.6
SCC1CC=NC=N1 >> SC[C@@]12C[C@@H]1N=CN2  63.4 ± 0.6  +8.9 ± 0.6
O=N[C@@]12CSC(=O)[C@@H](O1)C2=S >> O=C1SC/C(=N/[O-])OC1C#[S+]  38.2 ± 2.2  +28.2 ± 2.2
O=N[C@@]12CSC(=O)[C@@H](O1)C2=S >> O=C1SCC2=NOS[C@]23O[C@H]13  40.4 ± 2.2  -16.4 ± 0.8
O=N[C@@]12CSC(=O)[C@@H](O1)C2=S >> O=NSC1=CC(=O)SCC1=O  41.6 ± 2.2  -31.6 ± 0.8
O=N[C@@]12CSC(=O)[C@@H](O1)C2=S >> O=C1[S+]=C[C@]2(N[O-])O[C@H]1C2=S  58.5 ± 0.8  +32.6 ± 2.2
O=N[C@@]12CSC(=O)[C@@H](O1)C2=S >> O=N[C@]12CSC(=O)[C@@]1(C=S)O2  75.5 ± 0.8  -0.5 ± 0.8
O=N[C@@]12CSC(=O)[C@@H](O1)C2=S >> O=NC12CSC(=O)C(=C1S)O2  79.9 ± 0.8  +32.5 ± 0.8
C=CC(CC)(CN)NCO >> C=CC(N)(CC)CN.C=O  38.3 ± 0.7  +15.2 ± 0.7
C=CC(CC)(CN)NCO >> C/C=C(/CC)CN.N=CO  51.3 ± 0.7  +1.8 ± 0.7
C=CC(CC)(CN)NCO >> C=CC(CC)(CN)N=C.O  55.6 ± 0.7  +12.1 ± 0.7
C=CC(CC)(CN)NCO >> CCC1(CN)CCOCN1  71.6 ± 0.7  -11.8 ± 0.7
C=CC(CC)(CN)NCO >> CC[C@@]1(NCO)CN[C@@H]1C  75.7 ± 0.7  +5.9 ± 0.7
C=CC(CC)(CN)NCO >> CC[C@@]1(CN)[C@@H](C)N1CO  81.0 ± 0.8  +7.2 ± 0.7
C=C(N)C(C)NSCCl >> C[C@@H]1N(SCCl)[C@]1(C)N  53.9 ± 0.6  +10.4 ± 0.6
C=C(N)C(C)NSCCl >> C[C@@H]1NS[C@@H](Cl)[C@]1(C)N  58.6 ± 0.6  -14.8 ± 0.6
C=C(N)C(C)NSCCl >> CC(=N)C(C)NSCCl  67.5 ± 0.6  -3.7 ± 0.6
C=C(C)N(C)/C=N/N >> C=C(C)N(C)/[C-]=N/[NH3+]  55.2 ± 0.6  +49.7 ± 0.6